[1,3] hydrogen shift, calculated reaction energy and barrier (gas phase, electronic energies; closed-shell steps only; ±3 kJ/mol)

reaction energy, barrier in kJ/mol
- CC1(C=N)CNC(N)=C(N)S1 → CC1(C=N)C[N-]C([NH3+])=C(N)S1: 155, 228
- CC(C(=O)O)C(F)F → CC(=C(O)O)C(F)F: 95, 319
- CC1CC(N)=NC1=O → CC1CC(=N)NC1=O: -12, 203
- CSCCC(=O)O → CSCC=C(O)O: 95, 311
- C/C(N)=C(\Cl)C(=S)CC(C)F → C/C(N)=C(Cl)/C(S)=C/C(C)F: 52, 247
- CC(=O)NCC(N)C(=O)O → C=C(O)NCC(N)C(=O)O: 108, 286